Substituent effects on [R]C=CC(OC)OC=C ([3,3] sigmatropic shift), computed (gas phase, no zero-point energy; lowest routes found; from a machine-learned potential)

R = vinyl: C=C/C=C/C(OC)OC=C → C=CC(/C=C/OC)CC=O

| R | barrier (kcal/mol) | reaction energy (kcal/mol) |
|---|---|---|
| silyl | 26.4 ± 0.6 | -13.4 ± 0.6 |
| dimethylamino | 26.9 ± 0.8 | -8.8 ± 0.8 |
| H | 27.1 ± 0.3 | -16.9 ± 0.3 |
| methoxy | 28.2 ± 0.4 | -12.1 ± 0.4 |
| dimethylphosphino | 28.3 ± 0.8 | -12.2 ± 0.8 |
| vinyl | 28.7 ± 0.4 | -7.9 ± 0.4 |